Lowest calculated barriers found (gas phase, electronic energies; products apart, ions in contact; closed-shell steps only)

Reactant: C/[S+]=C/COC(C)(C)C
Product: CS[C]C[OH+]C(C)(C)C
Reaction energy: 32.6 ± 0.6 kcal/mol
Barrier: 41.9 ± 0.6 kcal/mol

Reactant: C/[S+]=C/COC(C)(C)C
Product: C=CSC.C[O+]=C(C)C
Reaction energy: 4.2 ± 0.6 kcal/mol
Barrier: 65.0 ± 0.6 kcal/mol

Reactant: C/[S+]=C/COC(C)(C)C
Product: C=CSC.CC(C)=O.[CH3+]
Reaction energy: 61.9 ± 2.1 kcal/mol
Barrier: 67.5 ± 2.1 kcal/mol

* * *

Reactant: C[C@]1(Cl)C[C@H](F)C1
Product: CC1=CC(F)C1.Cl
Reaction energy: 22.8 ± 0.5 kcal/mol
Barrier: 56.7 ± 0.5 kcal/mol

Reactant: C[C@]1(Cl)C[C@H](F)C1
Product: C=C1CC(F)C1.Cl
Reaction energy: 22.9 ± 0.5 kcal/mol
Barrier: 58.0 ± 0.5 kcal/mol

Reactant: C[C@]1(Cl)C[C@H](F)C1
Product: CC1(Cl)C=CC1.F
Reaction energy: 19.2 ± 0.5 kcal/mol
Barrier: 65.3 ± 0.5 kcal/mol

Reactant: C[C@]1(Cl)C[C@H](F)C1
Product: CC(C)(Cl)/C=C/F
Reaction energy: 0.0 ± 0.5 kcal/mol
Barrier: 82.8 ± 2.1 kcal/mol

* * *

Reactant: COC=C=C1OC1Cl
Product: COC=C=C(Cl)C=O
Reaction energy: -30.9 ± 0.6 kcal/mol
Barrier: 29.5 ± 0.6 kcal/mol

Reactant: COC=C=C1OC1Cl
Product: CO/C=C1/C(=O)C1Cl
Reaction energy: -15.3 ± 0.6 kcal/mol
Barrier: 30.8 ± 2.1 kcal/mol

Reactant: COC=C=C1OC1Cl
Product: C#C[C@@H]1O[C@H]1Cl.C=O
Reaction energy: 5.5 ± 0.6 kcal/mol
Barrier: 49.7 ± 0.6 kcal/mol

Reactant: COC=C=C1OC1Cl
Product: C#C[C@@H]1O[C@@H]1Cl.C=O
Reaction energy: 6.4 ± 0.6 kcal/mol
Barrier: 51.3 ± 0.6 kcal/mol

Reactant: COC=C=C1OC1Cl
Product: CO/C=C1\C(=O)C1Cl
Reaction energy: -19.9 ± 0.6 kcal/mol
Barrier: 53.0 ± 2.1 kcal/mol

Reactant: COC=C=C1OC1Cl
Product: C/C(C=O)=C1\OC1Cl
Reaction energy: -39.2 ± 0.6 kcal/mol
Barrier: 62.1 ± 0.6 kcal/mol

* * *

Reactant: C=CC(C)/C(O)=C/F
Product: C[C@@H]1[C@H]2C[C@@H](F)[C@@]12O
Reaction energy: 9.8 ± 0.6 kcal/mol
Barrier: 50.9 ± 0.6 kcal/mol

Reactant: C=CC(C)/C(O)=C/F
Product: C[C@@H]1CC[C@H](F)C1=O
Reaction energy: -27.9 ± 0.6 kcal/mol
Barrier: 65.0 ± 2.1 kcal/mol

* * *

Reactant: C=C=COC(=S)C(C)(C)F
Product: C=C=COC(=S)C(=C)C.F
Reaction energy: 12.3 ± 0.7 kcal/mol
Barrier: 61.2 ± 0.7 kcal/mol

Reactant: C=C=COC(=S)C(C)(C)F
Product: C=C(F)/C=[O+]\C([S-])=C(C)C
Reaction energy: 27.7 ± 2.1 kcal/mol
Barrier: 66.8 ± 2.2 kcal/mol

Reactant: C=C=COC(=S)C(C)(C)F
Product: C=C=C[O-].CC(C)(F)C#[S+]
Reaction energy: 66.9 ± 2.1 kcal/mol
Barrier: 70.5 ± 2.1 kcal/mol

Reactant: C=C=COC(=S)C(C)(C)F
Product: C=C=C=O.CC(C)(F)C=S
Reaction energy: 20.0 ± 0.7 kcal/mol
Barrier: 76.1 ± 0.7 kcal/mol

* * *

Reactant: C[C@@H](CO)[C@]1(CN)CN1
Product: C/N=C(\CN)C(C)CO
Reaction energy: -6.0 ± 0.6 kcal/mol
Barrier: 69.1 ± 0.6 kcal/mol

Reactant: C[C@@H](CO)[C@]1(CN)CN1
Product: CCCO.NCC1=NC1
Reaction energy: 34.0 ± 0.6 kcal/mol
Barrier: 110.2 ± 0.7 kcal/mol

* * *

Reactant: CC(=C(S)S)C(C)C
Product: CC(=C=S)C(C)C.S
Reaction energy: 20.3 ± 0.6 kcal/mol
Barrier: 43.2 ± 0.6 kcal/mol

Reactant: CC(=C(S)S)C(C)C
Product: CC(C)C(C)C(=S)S
Reaction energy: -8.5 ± 0.6 kcal/mol
Barrier: 47.9 ± 0.6 kcal/mol

* * *

Reactant: N[C@@]1(O)CSC=C2C[C@@H]21
Product: N.O=C1CSC=C2CC12
Reaction energy: 13.1 ± 0.6 kcal/mol
Barrier: 44.0 ± 0.7 kcal/mol

Reactant: N[C@@]1(O)CSC=C2C[C@@H]21
Product: N=C1CSC=C2CC12.O
Reaction energy: 16.1 ± 0.6 kcal/mol
Barrier: 57.5 ± 0.7 kcal/mol

Reactant: N[C@@]1(O)CSC=C2C[C@@H]21
Product: NC(=O)CSC=C1CC1
Reaction energy: -12.2 ± 0.6 kcal/mol
Barrier: 63.5 ± 0.7 kcal/mol

Reactant: N[C@@]1(O)CSC=C2C[C@@H]21
Product: C=C(N)O.S=CC1=CC1
Reaction energy: 47.2 ± 0.6 kcal/mol
Barrier: 64.0 ± 0.6 kcal/mol

Reactant: N[C@@]1(O)CSC=C2C[C@@H]21
Product: CS/C=C1/CC1C(=N)O
Reaction energy: 0.2 ± 0.6 kcal/mol
Barrier: 69.0 ± 0.6 kcal/mol

Reactant: N[C@@]1(O)CSC=C2C[C@@H]21
Product: N[C@@]12CSC[C@]3(C[C@@H]31)O2
Reaction energy: 13.1 ± 0.6 kcal/mol
Barrier: 82.7 ± 0.6 kcal/mol